Easiest reactions found, calculated (gas phase, no zero-point energy; reactants and products apart; machine-learned potential)

**C=C(C)C(=O)Br.O=C(S)C#CBr**
  C=C(C)C(O)(Br)C#CBr.O=C=S   activation energy 171 ± 4 kJ/mol   energy change -56 ± 4 kJ/mol
  C=C(C)C(O)(Br)SC(=O)C#CBr   activation energy 171 ± 4 kJ/mol   energy change -16 ± 4 kJ/mol

* * *

**CC/C(C#COC(=N)F)=C\N**
  CC/C(C=C=O)=C\N.N#CF   activation energy 167 ± 3 kJ/mol   energy change +10 ± 3 kJ/mol

* * *

**CC([O-])C1CCC1**
  C[C@@H](O)[C@@H]1[CH-]CC1   activation energy 98 ± 1 kJ/mol   energy change +97 ± 1 kJ/mol
  [CH2-]C(O)C1CCC1   activation energy 170 ± 1 kJ/mol   energy change +106 ± 1 kJ/mol
  CC(O)[C-]1CCC1   activation energy 186 ± 2 kJ/mol   energy change +101 ± 1 kJ/mol
  [CH2-]C[C@@H]1CO[C@H]1C   activation energy 227 ± 2 kJ/mol   energy change +164 ± 9 kJ/mol
  C[C-](O)C1CCC1   activation energy 249 ± 1 kJ/mol   energy change +138 ± 8 kJ/mol
  [CH2-][C@@H]1CCO[C@H]1C   activation energy 273 ± 8 kJ/mol   energy change +82 ± 8 kJ/mol
  CC1[CH-]CCCO1   activation energy 276 ± 2 kJ/mol   energy change +72 ± 8 kJ/mol

* * *

**CC([O-])c1ccco1**
  CC(O)c1[c-]cco1   activation energy 101 ± 1 kJ/mol   energy change +60 ± 2 kJ/mol
  CC1O/C1=C/C=C\[O-]   activation energy 154 ± 1 kJ/mol   energy change +79 ± 1 kJ/mol
  [CH2-]C(O)c1ccco1   activation energy 163 ± 1 kJ/mol   energy change +106 ± 1 kJ/mol
  C[C-](O)c1ccco1   activation energy 209 ± 2 kJ/mol   energy change +77 ± 8 kJ/mol

* * *

**CC(CO)C(C)(C)C=O**
  C[C@@H]1CO[C@@H](O)C1(C)C   activation energy 152 ± 2 kJ/mol   energy change -43 ± 2 kJ/mol
  CC(C=O)C(C)(C)CO   activation energy 174 ± 2 kJ/mol   energy change -8 ± 2 kJ/mol
  C=C(C)C(C)(C)C=O.O   activation energy 292 ± 2 kJ/mol   energy change +37 ± 2 kJ/mol
  CC(C)C(C)COC=O   activation energy 342 ± 2 kJ/mol   energy change -52 ± 2 kJ/mol
  CC(C)(O)C(C)(C)C=O   activation energy 388 ± 2 kJ/mol   energy change -30 ± 2 kJ/mol
  C=O.CCC(C)(C)C=O   activation energy 397 ± 2 kJ/mol   energy change +73 ± 2 kJ/mol
  CC(O)CC(C)(C)C=O   activation energy 405 ± 2 kJ/mol   energy change -9 ± 2 kJ/mol

* * *

**C[C@@H]1CN[C@H](S)C1=C=O**
  CC1CN=CC1=C=O.S   activation energy 134 ± 3 kJ/mol   energy change +38 ± 3 kJ/mol
  C[C@@H]1CN[C@H]([S-])[C@H]1C#[O+]   activation energy 172 ± 3 kJ/mol   energy change +141 ± 9 kJ/mol
  CC(C#CO)CNC=S   activation energy 174 ± 3 kJ/mol   energy change +106 ± 3 kJ/mol
  CC(C=C=O)CNC=S   activation energy 181 ± 3 kJ/mol   energy change -10 ± 3 kJ/mol
  CC(C=C=O)C/N=C/S   activation energy 275 ± 3 kJ/mol   energy change +32 ± 3 kJ/mol
  C=CCNC(S)C#CO   activation energy 288 ± 3 kJ/mol   energy change +219 ± 3 kJ/mol

* * *

**C=NC/C=C(/CC)C(=C)Br**
  C=N/C=C\C(CC)=C(/C)Br   activation energy 158 ± 3 kJ/mol   energy change -25 ± 3 kJ/mol
  C=N/C=C/C(CC)=C(\C)Br   activation energy 170 ± 3 kJ/mol   energy change -35 ± 3 kJ/mol
  C#N.C=CC(CC)C(=C)Br   activation energy 194 ± 3 kJ/mol   energy change +15 ± 3 kJ/mol
  Br.C=C=C(/C=C\N=C)CC   activation energy 212 ± 3 kJ/mol   energy change +109 ± 3 kJ/mol
  C=C(Br)/C(=C/C)C1CN1C   activation energy 249 ± 3 kJ/mol   energy change +51 ± 3 kJ/mol

* * *

**C=C(C)OC=C=C=CC**
  C#C/C(=C\C)CC(C)=O   activation energy 109 ± 2 kJ/mol   energy change -124 ± 2 kJ/mol
  C#C/C(=C/C)CC(C)=O   activation energy 117 ± 2 kJ/mol   energy change -121 ± 2 kJ/mol
  C#CC.CC=C=CC=O   activation energy 247 ± 2 kJ/mol   energy change +43 ± 2 kJ/mol
  C=C(C)C(=C=CC)C=O   activation energy 255 ± 2 kJ/mol   energy change -120 ± 2 kJ/mol
  C=CC#CCOC(=C)C   activation energy 272 ± 2 kJ/mol   energy change -28 ± 2 kJ/mol